Isomers by computed energy, kcal/mol (gas phase, electronic energies; best shapes found; machine-learned potential, ±0.6 kcal/mol)

| isomer | energy |
|---|---|
| CC(=O)C1(C)CC(=O)N1 | 0.0 |
| CC1=C(C)ONC(=O)C1 | 34.1 |
| CC1=C(C)ONC(O)=C1 | 54.2 |